Computed activation energies (electronic energies, gas phase; relative to separate molecules; ±4 kJ/mol)

# N=Cc1ccncc1.c1cc[nH]c1

| product | barrier (kJ/mol) |
|---|---|
| N=C[C@@]12C=CN=C[C@@H]1[C@H]1C=C[C@@H]2N1 | 157 |
| C1=CC2=CN[C@@H]3C=CN[C@@H]3[C@H]2C=N1 | 178 |
| C1=CC2=CN[C@@H]3C=CN[C@@H]3[C@@H]2C=N1 | 190 |
| N/C=C1/C=CN=CC1c1cc[nH]c1 | 210 |
| C1=CC(/N=C\c2ccncc2)CN1 | 249 |